Calculated start, saddle point and product (gas phase, no zero-point energy; from a machine-learned potential, ±2 kJ/mol)

C/N=C/C(C)/C=C\Cl → C[C@@H]1C=CN(C)[C@H]1Cl

Start (Å)
C 2.957 -0.181 0.507
N 1.555 0.188 0.526
C 0.743 -0.620 -0.014
C -0.739 -0.384 -0.087
C -1.192 -0.431 -1.553
C -1.144 0.903 0.561
C -2.330 1.144 1.106
Cl -3.595 -0.038 1.182
H 3.144 -1.126 -0.011
H 3.315 -0.260 1.533
H 3.527 0.611 0.025
H 1.091 -1.552 -0.479
H -1.224 -1.212 0.437
H -0.859 -1.352 -2.029
H -2.277 -0.383 -1.611
H -0.776 0.412 -2.103
H -0.420 1.706 0.572
H -2.608 2.087 1.546

Saddle point (Å), 187 kJ/mol above the start
C 2.054 0.853 1.185
N 0.799 0.495 0.568
C 0.496 -0.632 0.078
C -0.944 -0.783 -0.365
C -1.080 -1.494 -1.705
C -1.454 0.621 -0.348
C -0.797 1.400 0.541
Cl -0.975 1.132 2.475
H 2.773 0.036 1.130
H 1.851 1.101 2.226
H 2.455 1.731 0.686
H 1.211 -1.449 0.041
H -1.397 -1.412 0.416
H -2.133 -1.608 -1.955
H -0.629 -2.485 -1.682
H -0.605 -0.913 -2.496
H -1.906 1.066 -1.221
H -0.697 2.472 0.473

Product (Å), -60 kJ/mol from the start
C 1.844 1.200 0.935
N 0.735 0.611 0.217
C 0.163 -0.603 0.674
C -1.133 -0.745 -0.130
C -0.899 -1.556 -1.406
C -1.435 0.702 -0.444
C -0.324 1.414 -0.242
Cl -0.259 -0.523 2.483
H 2.622 0.451 1.068
H 1.544 1.570 1.917
H 2.251 2.018 0.346
H 0.848 -1.443 0.617
H -1.898 -1.221 0.478
H -1.800 -1.559 -2.017
H -0.642 -2.589 -1.172
H -0.093 -1.116 -1.992
H -2.358 1.064 -0.861
H -0.143 2.460 -0.427

Bond lengths, start to saddle to product (Å; atoms in order): C7-Cl8 1.73, 1.96, 3.34; N2-C7 4.04, 1.84, 1.41; C3-Cl8 4.54, 3.32, 1.86